[R]C=CC[SiH3]: calculated barriers against R (gas phase, electronic energies; closed-shell steps only; lowest routes found; from a machine-learned potential)

R = chloromethyl: [SiH3]C/C=C/CCl → ClCC1CC[SiH2]1

| R | barrier (kJ/mol) | reaction energy (kJ/mol) |
|---|---|---|
| 4-methylphenyl | 254 ± 9 | -5 ± 3 |
| mercapto | 258 ± 8 | -18 ± 1 |
| chloromethyl | 275 ± 9 | -20 ± 2 |
| tert-butyl | 272 ± 9 | -12 ± 2 |
| ethyl | 273 ± 9 | -13 ± 2 |
| methylsulfonyl | 292 ± 2 | -36 ± 2 |
| H | 277 ± 8 | -20 ± 1 |
| hydroxymethyl | 277 ± 9 | -14 ± 2 |
| isopropyl | 276 ± 9 | -14 ± 2 |
| cyclopropyl | 272 ± 9 | -9 ± 2 |